Easiest reactions found, calculated (gas phase, no zero-point energy; reactants and products apart; closed-shell steps only; from a machine-learned potential)

From CCN1BN1C
→ BN(C)/N=C\C: energy change -16.8 ± 0.5 kcal/mol, activation energy 28.5 ± 0.4 kcal/mol
→ C/C=N/BNC: energy change -60.9 ± 0.4 kcal/mol, activation energy 29.4 ± 2.0 kcal/mol
→ C/C=[NH+]/[BH-]=N/C: energy change -26.4 ± 0.5 kcal/mol, activation energy 45.7 ± 0.5 kcal/mol

From C=C(CC)OCCCO
→ C=CCO.CCC(C)=O: energy change 5.0 ± 0.4 kcal/mol, activation energy 49.9 ± 0.4 kcal/mol
→ CCC1COCCCO1: energy change -3.8 ± 0.4 kcal/mol, activation energy 73.1 ± 0.4 kcal/mol
→ C=CCOC(=C)CC.O: energy change 13.1 ± 0.4 kcal/mol, activation energy 74.8 ± 0.4 kcal/mol
→ C=C(CC)OCC.C=O: energy change 17.9 ± 0.4 kcal/mol, activation energy 97.3 ± 0.4 kcal/mol
→ C=CCC.O=CCCO: energy change 10.1 ± 0.4 kcal/mol, activation energy 100.6 ± 0.4 kcal/mol

From CCB(C)CC(C)OC
→ C/C=C/B(C)CC.CO: energy change 14.1 ± 0.6 kcal/mol, activation energy 53.4 ± 0.6 kcal/mol
→ C=CCB(C)CC.CO: energy change 18.9 ± 0.6 kcal/mol, activation energy 68.6 ± 0.6 kcal/mol
→ C.CB1O[C@@H](C)C[C@@H]1C: energy change -42.6 ± 0.6 kcal/mol, activation energy 78.3 ± 0.7 kcal/mol
→ C.CCB(C)/C=C/OC: energy change 10.9 ± 0.6 kcal/mol, activation energy 93.8 ± 0.6 kcal/mol

From CC12OC=C1CSS2
→ CC1=C(C=O)CSS1: energy change -35.4 ± 0.6 kcal/mol, activation energy 11.2 ± 0.6 kcal/mol
→ CC1=[O+]C=C1CS[S-]: energy change 38.7 ± 2.1 kcal/mol, activation energy 39.4 ± 2.1 kcal/mol

From CC/C(CO)=C(\C)CO
→ CC[C@@H](CO)[C@]1(C)CO1: energy change 6.5 ± 0.4 kcal/mol, activation energy 69.4 ± 0.4 kcal/mol
→ C=C(C)/C(=C\O)CC.O: energy change 6.5 ± 0.4 kcal/mol, activation energy 70.9 ± 0.4 kcal/mol
→ C=C(C)/C(=C/O)CC.O: energy change 3.1 ± 0.4 kcal/mol, activation energy 77.8 ± 0.4 kcal/mol
→ C=O.CC/C=C(\C)CO: energy change 19.5 ± 0.4 kcal/mol, activation energy 88.4 ± 0.4 kcal/mol

From C=C/C(S)=C/C.O=C1NCN1O
→ C=CC(=S)[C@@H](C)[C@]1(O)NCN1O: energy change -2.2 ± 0.9 kcal/mol, activation energy 32.7 ± 0.8 kcal/mol
→ C[C@@H]1C(S)=CCO[C@@]12NCN2O: energy change -7.4 ± 0.9 kcal/mol, activation energy 39.3 ± 0.9 kcal/mol
→ C[C@@H]1O[C@@]2(CC=C1S)NCN2O: energy change -9.9 ± 0.8 kcal/mol, activation energy 40.8 ± 0.9 kcal/mol

From C[C@@H](F)/N=N/[C@H](C)C(N)N
→ C/C=N\N=C\C.F.N=CN: energy change 16.7 ± 0.7 kcal/mol, activation energy 34.6 ± 0.7 kcal/mol
→ CC(=C/N)/N=N/C(C)F.N: energy change 6.7 ± 0.7 kcal/mol, activation energy 58.5 ± 0.7 kcal/mol
→ C=C/N=N/C(C)C(N)N.F: energy change 14.9 ± 0.7 kcal/mol, activation energy 68.8 ± 0.7 kcal/mol
→ C/C(F)=N\NC(C)C(N)N: energy change -2.6 ± 0.7 kcal/mol, activation energy 68.9 ± 0.7 kcal/mol
→ C/C(=N/NC(C)F)C(N)N: energy change -7.5 ± 0.7 kcal/mol, activation energy 68.9 ± 0.7 kcal/mol

From N=CSC12CN1OC2=O
→ N=CSC(=C=O)CN=O: energy change 6.6 ± 0.6 kcal/mol, activation energy 33.0 ± 0.8 kcal/mol
→ N=CSC1=NC1.O=C=O: energy change -44.3 ± 0.6 kcal/mol, activation energy 38.1 ± 2.1 kcal/mol
→ O=C1N=CSC12CN2O: energy change -15.1 ± 0.6 kcal/mol, activation energy 55.6 ± 0.6 kcal/mol

From N[C@@H]1S[C@]2(N)C(=O)C[C@H]12
→ N/C=C\CC(=O)C(N)=S: energy change -19.8 ± 0.7 kcal/mol, activation energy 28.2 ± 2.1 kcal/mol
→ NC1=CCC1=O.NC=S: energy change 11.6 ± 0.6 kcal/mol, activation energy 42.0 ± 0.7 kcal/mol
→ C[C@@H]1[C@@H]2NC(=O)[C@@]1(N)S2: energy change -17.7 ± 0.6 kcal/mol, activation energy 62.0 ± 0.6 kcal/mol
→ N=C1SC(N)CCC1=O: energy change -17.4 ± 0.6 kcal/mol, activation energy 82.7 ± 2.1 kcal/mol

From CNS[SiH2]O.OBOC=S
→ CNSC=S.OBO[SiH2]O: energy change -25.6 ± 0.7 kcal/mol, activation energy 21.3 ± 0.7 kcal/mol
→ C[NH2+][S-].O[SiH2]OBOC=S: energy change -0.2 ± 0.7 kcal/mol, activation energy 22.2 ± 0.7 kcal/mol
→ CNS[SiH2]OB(O)OC=S.[H][H]: energy change -26.0 ± 0.7 kcal/mol, activation energy 28.9 ± 0.7 kcal/mol
→ CNS[SiH](O)SCOBO: energy change -36.0 ± 0.7 kcal/mol, activation energy 29.1 ± 0.7 kcal/mol

From CC1=C([C@@H](C)O)C=C[C@@H]1C
→ CC1=C(C)C(C(C)O)=CC1: energy change -2.2 ± 0.4 kcal/mol, activation energy 32.8 ± 0.5 kcal/mol
→ CC(O)C1=CC=CC1(C)C: energy change 2.3 ± 0.4 kcal/mol, activation energy 46.2 ± 0.4 kcal/mol
→ C=CC1=C(C)C(C)C=C1.O: energy change 11.2 ± 0.4 kcal/mol, activation energy 69.9 ± 0.4 kcal/mol
→ C[C@H]1C=C[C@]2(O[C@@H]2C)[C@H]1C: energy change 15.2 ± 0.4 kcal/mol, activation energy 72.0 ± 0.5 kcal/mol

From O=C(CN1CO[C@@H]1O)[C@H](O)S
→ O.O=C(C=S)CN1COC1O: energy change 15.3 ± 0.8 kcal/mol, activation energy 36.9 ± 0.8 kcal/mol
→ O[C@H](S)[C@]1(O)CN2CO[C@@H]2O1: energy change -4.1 ± 0.8 kcal/mol, activation energy 43.0 ± 0.8 kcal/mol
→ C=O.O=C(C/N=C/O)C(O)S: energy change 3.8 ± 0.8 kcal/mol, activation energy 43.8 ± 0.8 kcal/mol
→ O=COCNCC(=O)C(O)S: energy change -24.2 ± 0.8 kcal/mol, activation energy 44.1 ± 0.8 kcal/mol
→ C=NCC(=O)C(O)S.O=CO: energy change -7.6 ± 0.8 kcal/mol, activation energy 44.2 ± 0.8 kcal/mol
→ O=C1CN2COC2O1.OCS: energy change 3.9 ± 0.8 kcal/mol, activation energy 77.4 ± 0.8 kcal/mol